Loss of ethylene: 6 computed examples (electronic energies, gas phase; products apart; closed-shell steps only; ±3 kJ/mol)

barrier, reaction energy in kJ/mol
CC/C(=C\O)N(C)CC → C=C.CC/C(=C\O)NC: 290, 83
C/C=C(\CBr)NCC → C=C.CCC(=N)CBr: 240, 81
CCO[C@H]1C(CF)=C[C@@]1(C)N → C=C.C[C@@]1(N)C=C(CF)[C@@H]1O: 296, 70
CCO/C(CC)=C(\N)CC → C=C.CCC(=O)C(N)CC: 185, 36
CCO/C(C[SiH3])=C(\C)Cl → C=C.CC(Cl)C(=O)C[SiH3]: 182, 22
CCS/C(=N\N)N(C)O → C=C.CN(O)C(=S)NN: 208, 65